Isomers, calculated energies in eV (gas phase, no zero-point energy; best shapes found; ±0.03 eV)

isomer,energy
C[C@@]12CN3C=C[C@@H]1[C@@H]2C3,0.00
C=C1CCC=NCC1=C,0.16
C=C1C[C@@H]2C=NC[C@]12C,0.17
C=C(C)[C@@]12CN=C[C@@H]1C2,0.22
CC1=C2CC=CN(C1)C2,1.33
C=C1CN2C[C@@H]3C[C@@]13C2,1.64
C[C@@H]1[C@H]2N3C=CC[C@]12C3,2.62

isomer,energy
N=C(OCCl)C(CC=O)NO,0.00
N[C@@]1(OCCl)ON[C@@H]1CC=O,0.33
N[C@@]1(OCCl)ON[C@@H]1/C=C/O,0.71

isomer,energy
CCC(F)(C(C)=S)C(C)C,0.00
CC[C@@]1(C)S[C@@]1(F)C(C)C,0.00
C=C(S)C(F)(CC)C(C)C,0.28

isomer,energy
CO[C@@H]1[C@@H](C)SC[C@]1(C)O,0.00
CO[C@@H](C(C)=O)[C@@H](C)SC,0.37
CO/C(=C(\C)O)C(C)SC,0.77